Calculated reactions, lowest barriers found (electronic energies, gas phase; reactants and products apart)

C=CC1(C)CP1.C=CCC(=C)C
* C=C(C)/C=C/C[C@H](C)[C@]1(C)CP1, activation energy 35 ± 1 kcal/mol   ΔE = -28 ± 1 kcal/mol  (addition)
* C=C/C=C(/C)CCCC1(C)CP1, activation energy 36 ± 1 kcal/mol   ΔE = -27 ± 1 kcal/mol  (addition)
* C=CCC(=C)C[C@H](C)[C@]1(C)CP1, activation energy 37 ± 1 kcal/mol   ΔE = -23 ± 1 kcal/mol  (addition)
NOC1=C(CO)CO1
* NC1(CO)COC1=O, activation energy 22 ± 2 kcal/mol   ΔE = -74 ± 1 kcal/mol  ([1,3] shift of a group)
* C=C(CO)C(=O)ON, activation energy 22 ± 1 kcal/mol   ΔE = -44 ± 1 kcal/mol  (ring opening)
* C=O.NOC#CCO, activation energy 70 ± 1 kcal/mol   ΔE = 36 ± 1 kcal/mol  (retro-[2+2] cycloaddition)